Easiest reactions found, calculated (electronic energies, gas phase; reactants and products apart; closed-shell steps only)

reaction, barrier, reaction energy (kcal/mol)
CNCSCF.O=C1CCCN1>>CN(CSCF)C(=O)CCCN  46 ± 1  -7 ± 1
CNCSCF.O=C1CCCN1>>CNCSCC1CCNC1=O.F  67 ± 1  -14 ± 1
C#C/C(=C\C)NC(C)CBr>>C#CC(=N)CC.C/C=C\Br  60 ± 1  +20 ± 1
C#C/C(=C\C)NC(C)CBr>>C#CC(=N)CC.C=CCBr  61 ± 1  +21 ± 1
SCC1CS1.SCCNCCl>>SCCN(CCl)CC(S)CS  44 ± 1  -13 ± 1
CO[C@H]1[C@@H]2O[C@]12C>>CO/C=C\C(C)=O  23 ± 1  -61 ± 1
CO[C@H]1[C@@H]2O[C@]12C>>CO[C@H]1[C]O[C@@H]1C  51 ± 1  +9 ± 1
CBO[C@](S)(Br)[C@@H](C)CCl>>Br.CBOC(=S)C(C)CCl  32 ± 1  +7 ± 1
CBO[C@](S)(Br)[C@@H](C)CCl>>CBO.CC(CCl)C(=S)Br  40 ± 1  +7 ± 1
CBO[C@](S)(Br)[C@@H](C)CCl>>CB(Cl)OC(S)(Br)C(C)C  59 ± 1  -36 ± 1
CBO[C@](S)(Br)[C@@H](C)CCl>>C=C(C)C(S)(Br)OBC.Cl  62 ± 1  +17 ± 1
C=C(O)[C@H]1CN[C@@H]1CN>>C=NC(/C=C(\C)O)CN  59 ± 2  -2 ± 1
C=C(O)[C@H]1CN[C@@H]1CN>>NCC1CC(O)=CCN1  70 ± 2  -16 ± 1
C=C(O)[C@H]1CN[C@@H]1CN>>C=C(O)C1CN[C-]1C[NH3+]  79 ± 1  +75 ± 1
C=C(O)[C@H]1CN[C@@H]1CN>>C=C=O.NCC1CCN1  99 ± 1  +23 ± 1